Computed activation energies (gas phase, no zero-point energy; machine-learned potential, ±3 kJ/mol)

**NCN(OC=O)C(=O)F**

| product | barrier (kJ/mol) |
|---|---|
| C=N.O=CONC(=O)F | 144 |
| C=N.O=CO/N=C(\O)F | 158 |
| N/C=N\C(=O)F.O=CO | 213 |
| N/C=N/C(=O)F.O=CO | 275 |
| O=CON1CNC1(O)F | 277 |